Calculated reactions (gas phase, no zero-point energy; relative to separate molecules; closed-shell steps only)

{"reactant": "C#CN1SC(=O)C1N=S", "reactions_ev": [{"product": "O=C1/C=N\\SC=C=NS1", "barrier": 0.16, "error": 0.09, "type": "[3,3] sigmatropic shift"}, {"product": "C#CN1SC(=O)/C1=N\\S", "barrier": 1.74, "error": 0.09, "type": "[1,3] hydrogen shift"}]}
{"reactant": "C=C1CN=C(Cl)O1", "reactions_ev": [{"product": "C=C1CN1C(=O)Cl", "barrier": 2.84, "error": 0.02, "type": "[1,3] shift of a group"}, {"product": "C=C/C=N\\C(=O)Cl", "barrier": 3.19, "error": 0.02}, {"product": "ClC1=N[C@H]2C[C@H]2O1", "barrier": 3.26, "error": 0.02}]}
{"reactant": "N=C=C1NN1.OSCC#CCl", "reactions_ev": [{"product": "N#CC1(/C(Cl)=C/CSO)NN1", "barrier": 0.64, "error": 0.03, "type": "addition"}, {"product": "N=C(C1=NN1)/C(=C/Cl)CSO", "barrier": 1.13, "error": 0.04, "type": "addition"}]}
{"reactant": "CCC[C@H](F)[C@@]1(N)CCN1", "reactions_ev": [{"product": "CCCC(F)C(=N)CCN", "barrier": 2.36, "error": 0.03}, {"product": "CCCC(F)C(=N)NCC", "barrier": 3.87, "error": 0.03}]}
{"reactant": "CC1(OCl)CNCC1=O", "reactions_ev": [{"product": "C=NCC(=O)C(C)=O.Cl", "barrier": 1.21, "error": 0.03, "type": "loss of hydrogen chloride"}, {"product": "CC(=O)CNCC(=O)Cl", "barrier": 1.3, "error": 0.09}, {"product": "CC1(Cl)CNCC(=O)O1", "barrier": 1.31, "error": 0.03}, {"product": "C[C@]1(O)CN[C@@H](Cl)C1=O", "barrier": 2.08, "error": 0.09}, {"product": "C=C1CNCC1=O.OCl", "barrier": 2.45, "error": 0.03}]}
{"reactant": "NO.OB(O)CCl", "reactions_ev": [{"product": "NOB(O)CCl.O", "barrier": 0.96, "error": 0.02}, {"product": "CCl.NO.O=BO", "barrier": 2.6, "error": 0.02, "type": "loss of chloromethane"}]}
{"reactant": "CC[SiH](C)C#C/C=C/[SiH3]", "reactions_ev": [{"product": "CC[Si@H](C)C#C[C@@H]1C[SiH2]1", "barrier": 2.71, "error": 0.03}]}
{"reactant": "C[C@]1(F)NC[C@H]1S", "reactions_ev": [{"product": "C[C@]12NC[C@H]1S2.F", "barrier": 1.18, "error": 0.02, "type": "loss of hydrogen fluoride"}, {"product": "C=C1NCC1S.F", "barrier": 1.88, "error": 0.02, "type": "loss of hydrogen fluoride"}, {"product": "CC1=NCC1S.F", "barrier": 2.0, "error": 0.02, "type": "loss of hydrogen fluoride"}, {"product": "CC(=N)C(S)CF", "barrier": 3.6, "error": 0.02}]}